Dissociation, calculated (electronic energies, gas phase; closed-shell steps only; from a machine-learned potential)

barrier in kcal/mol
CCC#CC(N)(Br)N(C)O | CCC#C/C(N)=[N+](/C)O.[Br-] | 10.4 ± 0.7
C#CN(OC(C)(Cl)NC)SC | C#CN(O/C(C)=[NH+]\C)SC.[Cl-] | 14.7 ± 0.8
N/C=N/C(N)(Cl)N=O | N/C=N\C(N)=[N+]=O.[Cl-] | 16.2 ± 0.6
CCN[C@]1(Cl)C[C@@H](C)[C@@H]1C | CC/[NH+]=C1\C[C@@H](C)[C@@H]1C.[Cl-] | 16.9 ± 0.7
N[C@H]1C[C@@H](PO)NN1 | NC1CC=[NH+]N1.O[PH-] | 74.7 ± 2.1